Calculated relative energies of isomers, kcal/mol (electronic energies, gas phase; best shapes found; from a machine-learned potential)

CC1(C)CC(=O)C(=N)O1  0.0
C=C1OC(C)(C)OC1=N  8.1 ± 0.6
C[C@]12C[C@](O)(C1)C(=N)O2  19.4 ± 0.7
C=C1OCC(C)OC1=N  22.0 ± 0.6
C=C(C)OC(=N)C(=C)O  24.5 ± 0.6

C=C([O-])[C@@H](O)[C@@H]1CO1  0.0
CC(=O)[C@H]1OC[C@@H]1[O-]  3.3 ± 0.3
CC(=O)[C@@H]([O-])[C@@H]1CO1  9.4 ± 0.3
C[C@@]([O-])(C=O)[C@@H]1CO1  9.9 ± 0.3
CC(=O)[C@H]1O[C@@H]1C[O-]  15.5 ± 0.3
CC(=O)[C@@H](O)[C@@H]1[CH-]O1  29.7 ± 0.3
CC(=O)C(O)[C-]1CO1  30.8 ± 0.4